Easiest reactions found, calculated (electronic energies, gas phase; products apart; closed-shell steps only)

Start: C/C=C(\C)C(Cl)OOCC=O

| product | reaction energy (kJ/mol) | barrier (kJ/mol) | kind |
|---|---|---|---|
| CC1=C(Cl)OOC[C@@H](O)[C@H]1C | -43 ± 3 | 205 ± 3 |  |
| CC[C@@]1(C)OC=COO[C@H]1Cl | 2 ± 3 | 207 ± 3 |  |
| C/C=C(\C)C(Cl)OO/C=C/O | 37 ± 3 | 316 ± 3 | [1,3] hydrogen shift |

Start: NOC1(OCF)C=C1

| product | reaction energy (kJ/mol) | barrier (kJ/mol) | kind |
|---|---|---|---|
| NOC1=CC1.O=CF | 31 ± 2 | 182 ± 2 |  |

Start: C=CC1N=C(C)CO1

| product | reaction energy (kJ/mol) | barrier (kJ/mol) | kind |
|---|---|---|---|
| CC1=CO[C@@H]2[C@H](C)N12 | 84 ± 2 | 212 ± 2 |  |
| C=C/C=N\C(C)C=O | 38 ± 2 | 253 ± 2 |  |
| C[C@@]12CO[C@@H](C=N1)C2 | -11 ± 2 | 259 ± 3 |  |
| C=CC1=[NH+][C-](C)CO1 | 160 ± 9 | 316 ± 2 | [1,2] hydrogen shift |
| C=CC1NC(=C)CO1 | 45 ± 2 | 319 ± 2 | [1,3] hydrogen shift |